Calculated reactions (gas phase, electronic energies; machine-learned potential, ±2 kcal/mol)

From CN1OB2C[C@@H](S)[C@H]1OO2
→ CN=O.O=BCC(S)C=O: Ea = 17.4 kcal/mol